Calculated reactions and barriers (gas phase, electronic energies; products apart; closed-shell steps only; ±0.6 kcal/mol)

CO[C@H]1C[C@@H:1]([SH:2])[CH2:3]1>>COC(C[CH:1]=[S:2])[CH3:3]
broken C1–C3, S2–H4; formed C3–H4
Ea = 68.1 kcal/mol, ΔE = -4.0 kcal/mol

CO[C@H]1C[C@@H:1]([SH:2])[CH2:3]1>>COC1C[CH:1]=[CH:3]1.[SH2:2]
broken C1–S2, C3–H4; formed S2–H4
Ea = 75.5 kcal/mol, ΔE = 27.3 kcal/mol

CO[C@H:1]1[CH2:2][C@@H](S)[CH2:3]1>>CO/[CH:1]=[CH:2]/C(S)[CH3:3]
broken C1–C3, C2–H4; formed C3–H4
Ea = 77.6 kcal/mol, ΔE = -5.8 kcal/mol

---

CO[C@:3]1(F)[C@H](F)[N:2]1[BH2:1]>>CO[C@H:3](F)[C@H](F)[N:2]=[BH:1]
broken B1–H4, N2–C3; formed C3–H4
Ea = 38.4 kcal/mol, ΔE = -16.4 kcal/mol

B[N:1]1[C@H:2](F)[C@:3]1(F)OC>>B/[N:1]=[C:2](/F)[CH:3](F)OC
broken N1–C3, C2–H4; formed C3–H4
Ea = 54.0 kcal/mol, ΔE = -18.9 kcal/mol

CO[C@@]1(F)[N:2]([BH2:1])[C@H:3]1F>>COC(F)([N:2]=[BH:1])[CH2:3]F
broken B1–H4, N2–C3; formed C3–H4
Ea = 57.5 kcal/mol, ΔE = -23.8 kcal/mol

B[N:1]1[C@@H:2](F)[C@:3]1(OC)[F:4]>>B/[N:1]=[C:3](\OC)[CH:2](F)[F:4]
broken N1–C2, C3–F4; formed C2–F4
Ea = 61.3 kcal/mol, ΔE = -17.9 kcal/mol

BN1[C@@H](F)[C@@:1]1([F:2])[O:3][CH3:4]>>BN1C(F)[C:1]1=[O:3].[F:2][CH3:4]
broken C1–F2, O3–C4; formed F2–C4
Ea = 80.2 kcal/mol, ΔE = 14.0 kcal/mol

---

CC(=[S:1])[N:2](N)[C:3](=S)[NH:4]P(C)F>>C/C([SH:1])=[N:2]\N.CP(F)[N:4]=[C:3]=S
broken N2–C3, N4–H5; formed S1–H5
Ea = 27.0 kcal/mol, ΔE = 16.7 kcal/mol

CC(=S)N(N)C(=[S:1])[NH:2][P:3](C)[F:4]>>CC(=S)N(N)C1=[N:2][P:3](C)[S:1]1.[FH:4]
broken N2–H5, P3–F4; formed S1–P3, F4–H5
Ea = 47.4 kcal/mol, ΔE = 33.2 kcal/mol

CP(F)NC(=S)N(N)C([CH3:1])=[S:2]>>CP(F)NC(=S)N(N)C(=[CH2:1])[SH:2]
broken C1–H3; formed S2–H3
Ea = 61.8 kcal/mol, ΔE = 14.6 kcal/mol

CP(F)N[C:3](N(N)C([CH3:1])=[S:2])=[S:4]>>CP(F)N[CH:3]1N(N)C(=[CH2:1])[S:2][S:4]1
broken C1–H5; formed S2–S4, C3–H5
Ea = 85.6 kcal/mol, ΔE = 13.3 kcal/mol

---

C[CH:3](C(C(=N)F)=[S:4])[CH2:2][CH3:1]>>C/[CH:3]=C(/C(=N)F)[SH:4].[CH2:1]=[CH2:2]
broken C1–H5, C2–C3; formed S4–H5
Ea = 47.3 kcal/mol, ΔE = 22.8 kcal/mol

CC[CH:1](C)C(=[S:2])[C:3](F)=[NH:4]>>CC/[C:1](C)=C1\[S:2][C:3]1(F)[NH2:4]
broken C1–H5; formed S2–C3, N4–H5
Ea = 49.1 kcal/mol, ΔE = 12.5 kcal/mol

CCC(C)C(=S)[C:1](=[NH:2])[F:3]>>CCC(C)C(=S)[C:1]#[N:2].[FH:3]
broken C1–F3, N2–H4; formed F3–H4
Ea = 56.1 kcal/mol, ΔE = 4.6 kcal/mol

CC([CH2:2][CH3:1])[C:3](C(=N)F)=[S:4]>>C[C@H]([CH:2]=[CH2:1])[C@H:3](C(=N)F)[SH:4]
broken C1–H5, C2–H6; formed C3–H6, S4–H5
Ea = 58.3 kcal/mol, ΔE = 4.3 kcal/mol

CC(C[CH3:1])C(C(F)=[NH:3])=[S:2]>>CC1C[CH2:1][S:2]/C1=C(/F)[NH2:3]
broken C1–H4; formed C1–S2, N3–H4
Ea = 69.5 kcal/mol, ΔE = -9.0 kcal/mol

CCC(C)[C:1](=S)[C:2](F)=[NH:3]>>CCC(C)[CH:1]=S.F[C:2]#[N:3]
broken C1–C2, N3–H4; formed C1–H4
Ea = 110.3 kcal/mol, ΔE = 36.3 kcal/mol